Easiest reactions found, calculated (gas phase, electronic energies; products apart; closed-shell steps only; ±0.8 kcal/mol)

# C#CCNC(C(=O)O)N(C)C
1. C#CCNC(=C=O)N(C)C.O; reaction energy 45.2 kcal/mol   Ea = 87.1 kcal/mol  (loss of water)